Lowest calculated barriers found (electronic energies, gas phase; products apart; from a machine-learned potential)

Reactant: C#CN(CC)[C@@H](C)[C@@H]1OCS1
Product: C#CN(CC)C(C)C=S.C=O
Reaction energy: 11.3 ± 0.8 kcal/mol
Barrier: 41.4 ± 0.8 kcal/mol

Reactant: C#CN(CC)[C@@H](C)[C@@H]1OCS1
Product: C=C.C=C=N[C@@H](C)[C@@H]1OCS1
Reaction energy: 5.7 ± 0.8 kcal/mol
Barrier: 49.3 ± 0.8 kcal/mol

Reactant: C=N[C@@]1(C)C[C@]1(C)OC
Product: COC1(C)CCN=C1C
Reaction energy: -33.8 ± 0.6 kcal/mol
Barrier: 47.9 ± 0.6 kcal/mol

Reactant: C[SiH2]N/C(C)=C(/C)N
Product: CC1=C(C)N[SiH](C)N1.[H][H]
Reaction energy: -3.5 ± 0.6 kcal/mol
Barrier: 47.1 ± 0.6 kcal/mol

Reactant: C[SiH2]N/C(C)=C(/C)N
Product: C[SiH2]NC(C)C(C)=N
Reaction energy: 0.3 ± 0.6 kcal/mol
Barrier: 66.2 ± 0.6 kcal/mol

Reactant: C[SiH2]N/C(C)=C(/C)N
Product: C[SiH2]/N=C(\C)C(C)N
Reaction energy: 3.8 ± 0.6 kcal/mol
Barrier: 66.3 ± 0.6 kcal/mol

Reactant: C[SiH2]N/C(C)=C(/C)N
Product: CC(=N)C(C)=N.C[SiH3]
Reaction energy: 34.1 ± 0.6 kcal/mol
Barrier: 73.5 ± 0.6 kcal/mol

Reactant: C[SiH2]N/C(C)=C(/C)N
Product: [CH2-]/C([NH3+])=C(\C)N[SiH2]C
Reaction energy: 60.4 ± 0.6 kcal/mol
Barrier: 78.4 ± 0.6 kcal/mol

Reactant: C#C[C@@]1(N)/C(=N\OC)[C@@H]1N
Product: C#C/C(N)=C(\C=[NH2+])[N-]OC
Reaction energy: -7.5 ± 2.2 kcal/mol
Barrier: 4.0 ± 0.7 kcal/mol